C=C(C)CS with 10 partners: lowest calculated barriers found (gas phase, no zero-point energy; relative to separate molecules; closed-shell steps only)

| partner | products | barrier (kcal/mol) | reaction energy (kcal/mol) |
|---|---|---|---|
| formonitrile oxide | CC1(CS)CC=NO1 | 11.6 ± 0.6 | -49.0 ± 0.6 |
| diazomethane | CC1(CS)CCN=N1 | 15.2 ± 0.6 | -37.8 ± 0.6 |
| boron trifluoride | CC(F)(CS)CB(F)F | 27.1 ± 0.6 | 13.2 ± 0.6 |
| hydrogen chloride | CC(C)(Cl)CS | 30.2 ± 0.4 | -20.9 ± 0.4 |
| phenol | C[C@H](CS)C[C@H]1C=CC=CC1=O | 38.1 ± 0.8 | -3.0 ± 0.8 |
| dimethylamine | CN(C)C(C)(C)CS | 48.6 ± 0.6 | -18.7 ± 0.6 |
| ethanol | CCOC(C)(C)CS | 49.3 ± 0.6 | -18.1 ± 0.6 |
| methylamine | CNCC(C)CS | 51.7 ± 0.5 | -15.8 ± 0.5 |
| hydroxylamine | CC(C)(CS)NO | 52.2 ± 0.5 | -22.4 ± 0.5 |
| ammonia | CC(C)(N)CS | 54.6 ± 0.4 | -17.3 ± 0.4 |